Easiest reactions found, calculated (gas phase, no zero-point energy; products apart; closed-shell steps only; ±0.7 kcal/mol)

Start: COCc1ccc(C(=O)OC)[nH]1

| product | barrier (kcal/mol) | reaction energy (kcal/mol) |
|---|---|---|
| COCC1=NC(C(=O)OC)C=C1 | 56.5 | 23.2 |
| C=C1CC=C(C(=O)OC)N1.C=O | 63.1 | 34.1 |

Start: COc1ccc(C(C)C)[nH]1

| product | barrier (kcal/mol) | reaction energy (kcal/mol) |
|---|---|---|
| COC1=NC(C(C)C)C=C1 | 46.8 | 2.6 |
| C[OH+]c1ccc(C(C)C)[n-]1 | 67.2 | 59.1 |
| COC1C=CC(=C(C)C)N1 | 87.9 | 14.8 |
| COC(=N)/C=C\C=C(C)C | 88.0 | 16.4 |

Start: COCc1ccc(Cl)[nH]1

| product | barrier (kcal/mol) | reaction energy (kcal/mol) |
|---|---|---|
| COCC1C=CC(Cl)=N1 | 49.6 | 11.3 |
| COCC1=NC(Cl)C=C1 | 52.7 | 14.6 |
| C=C1CC=C(Cl)N1.C=O | 60.1 | 29.3 |
| ClC1C=CC2(COC2)N1 | 84.5 | 23.1 |
| CO/C=C1/C=CC(Cl)N1 | 90.7 | 12.7 |